Calculated relative energies of isomers, kcal/mol (electronic energies, gas phase; best shapes found; from a machine-learned potential)

CP[C@@H]1CC[C@H](F)N1N < CP[C-]1CCC(F)N1[NH3+] < CPC1CC[C-](F)N1[NH3+]
0.0, 64.7 ± 0.6, 72.5 ± 0.6

C=C/N=C(N)/C=C/Br < C=C/N=C(N)\C=C/Br < C/C=N\C(Br)C=C=N < C=CN1C(N)=CC1Br < C/C=[N+]1\C([NH-])=CC1Br
0.0, 1.5 ± 0.6, 15.0 ± 0.6, 18.8 ± 0.6, 31.9 ± 0.6

CC[C@@]1(Cl)C[C@H](O)O[C@]1(C)N < CCC(Cl)(CC(O)O)C(C)=N < CC[C@@](Cl)(CC=O)[C@@](C)(N)O
0.0, 8.7 ± 0.8, 8.8 ± 0.8

C#C/C(=C/C)N=C=O < C#C/C(C=C)=N/C=O < CC=C=C=COC#N
0.0, 20.4 ± 0.6, 38.0 ± 0.6

CC1OCN(C)[PH]1=S < CC1OC[NH+](C)P1[S-] < CC1OCN(C)SP1 < C/C=P/SN(C)CO < C=CPSN(C)CO
0.0, 10.8 ± 0.6, 22.0 ± 0.6, 35.0 ± 0.6, 38.3 ± 0.6

N=CC(F)(Br)/C=C\O < O=C[C@@]1(F)CN[C@@H]1Br < O=C[C@@H]1NC[C@@]1(F)Br
0.0, 6.0 ± 0.6, 6.4 ± 0.6

CC/C(O)=C(/C)C(C)=N < CCC(O)=C=C(C)NC < CCC([O-])=C=C(C)[NH2+]C
0.0, 23.6 ± 0.6, 53.4 ± 0.6

CN1CCCC1=S < CN1CCC(=S)C1 < CN1CCC12CS2 < CN1CCC1C=S < CN1CC=C1CS < C=C1CC[N+]1(C)[S-] < C[NH+]1CCC12[CH-]S2
0.0, 22.3 ± 0.5, 40.0 ± 0.5, 44.6 ± 0.5, 49.0 ± 0.5, 63.3 ± 0.5, 97.7 ± 0.5

CC1C=NCC=C1CBr < CC1=C(CBr)C2CN2C1 < CC1=CN2C[C@@H]2[C@@H]1CBr
0.0, 17.9 ± 0.6, 19.2 ± 0.6

CC1=C2CCC2SC1=S < CC1=C(S)SC2CC=C12 < C/C=C(\C=S)C(C)=C=S < C=C/C(=C/S)C(C)=C=S < C=C/C(=C\S)C(C)=C=S < CC(=C=S)[C@@]12CC[C@@H]1S2 < CC(=C=S)C1=CCC1S < C/C(C=S)=C1\[C@@H]2C[C@]12S < C[C@@H](C#[S+])C1=CC[C@H]1[S-]
0.0, 18.4 ± 0.6, 20.1 ± 0.6, 21.1 ± 0.6, 21.9 ± 0.6, 26.7 ± 0.6, 27.4 ± 0.6, 45.6 ± 0.7, 76.7 ± 2.1